Calculated reaction path (gas phase, electronic energies; ±2 kJ/mol)

O=C1OC([O-])=C(c2ccco2)C1O → O=C(O)/C=C(\C(=O)[O-])c1ccco1

18
reactant, positions in Å
O -2.679 -0.675 1.266
C -1.486 -0.548 1.401
O -0.955 -0.880 2.783
C 0.353 -0.706 2.783
O 1.062 -0.782 3.765
C 0.863 -0.331 1.399
C -0.387 -0.186 0.631
C -0.382 0.095 -0.766
C 0.642 0.456 -1.609
C 0.069 0.578 -2.913
C -1.251 0.295 -2.779
O -1.543 -0.005 -1.479
H 1.513 -1.134 1.020
H 1.656 0.648 -1.305
H 0.566 0.851 -3.828
H -2.078 0.266 -3.464
O 1.667 0.856 1.514
H 2.159 0.739 2.334

18
transition state, 109 kJ/mol above the reactant
O -2.571 0.028 1.237
C -1.413 -0.226 1.449
O -0.952 -0.440 2.729
C 0.434 -0.687 2.689
O 0.984 -1.214 3.630
C 0.824 -0.580 1.278
C -0.286 -0.369 0.523
C -0.316 -0.082 -0.888
C 0.618 0.462 -1.723
C 0.047 0.451 -3.034
C -1.189 -0.088 -2.899
O -1.427 -0.423 -1.604
H 1.825 -0.791 0.944
H 1.571 0.855 -1.414
H 0.487 0.811 -3.948
H -1.991 -0.280 -3.588
O 1.209 1.158 2.386
H 1.934 0.953 2.988

18
product, 7 kJ/mol relative to the reactant
O -2.379 0.820 0.806
C -1.467 0.228 1.408
O -1.363 -0.116 2.604
C 1.139 -0.498 2.606
O 1.351 -1.516 3.219
C 0.936 -0.433 1.132
C -0.228 -0.119 0.554
C -0.295 -0.042 -0.904
C 0.504 0.567 -1.825
C -0.072 0.303 -3.107
C -1.173 -0.451 -2.865
O -1.324 -0.671 -1.539
H 1.800 -0.719 0.543
H 1.372 1.161 -1.598
H 0.273 0.636 -4.070
H -1.924 -0.883 -3.501
O 1.288 0.721 3.172
H 1.351 0.546 4.118

Changing bonds at start, saddle and product (Å; atoms numbered as listed): O3–C4 1.32, 1.41, 2.53; C6–O17 1.44, 2.10, 2.37; C4–O17 2.40, 2.02, 1.35


CCC(Cl)/N=N/C → C=C.CN/N=C/Cl (loss of ethylene)

16
reactant, positions in Å
C 0.260 -1.950 -0.172
C -0.291 -1.101 -1.310
C -0.956 0.158 -0.794
Cl -1.682 1.076 -2.137
N 0.045 1.038 -0.186
N -0.208 1.259 1.007
C 0.790 2.116 1.638
H 1.049 -1.427 0.365
H 0.672 -2.880 -0.558
H -0.524 -2.200 0.544
H -1.033 -1.658 -1.880
H 0.501 -0.810 -1.999
H -1.753 -0.053 -0.082
H 1.554 2.432 0.929
H 1.232 1.560 2.463
H 0.269 2.975 2.058

16
transition state, 229 kJ/mol above the reactant
C 0.333 -1.595 -0.180
C -0.318 -1.029 -1.297
C -1.297 0.461 -0.830
Cl -1.944 1.118 -2.319
N -0.421 1.272 -0.209
N -0.081 0.757 0.961
C 1.125 1.363 1.522
H -0.023 -0.324 0.899
H 1.404 -1.503 -0.065
H -0.158 -2.361 0.406
H -1.159 -1.578 -1.705
H 0.305 -0.597 -2.070
H -2.089 -0.003 -0.250
H 1.925 1.431 0.785
H 1.449 0.761 2.367
H 0.876 2.362 1.870

16
product, 116 kJ/mol relative to the reactant
C 0.705 -2.129 -0.019
C 0.168 -1.726 -1.169
C -1.715 1.139 -0.822
Cl -2.372 1.888 -2.224
N -0.777 1.702 -0.186
N -0.347 1.081 0.968
C 1.031 1.433 1.270
H -0.467 0.073 0.918
H 1.599 -1.668 0.377
H 0.273 -2.938 0.552
H -0.718 -2.195 -1.573
H 0.602 -0.918 -1.744
H -2.189 0.201 -0.553
H 1.733 1.119 0.493
H 1.303 0.962 2.211
H 1.095 2.512 1.384

Changing bonds at start, saddle and product (Å; atoms numbered as listed): C1–H8 1.09, 1.70, 2.67; C2–C3 1.51, 1.84, 3.45; N6–H8 3.03, 1.08, 1.01


O=CON1C[C@H]2OC[C@H]21 → C1=N[C@@H]2CO[C@H]12.O=CO (loss of formic acid)

16
reactant, positions in Å
O 0.629 -2.114 0.995
C 0.036 -2.501 0.028
O -0.473 -1.754 -0.968
N -0.295 -0.332 -0.905
C 1.129 0.118 -0.791
C 0.747 0.972 0.425
O 0.178 2.247 0.075
C -1.171 1.717 0.144
C -0.640 0.310 0.400
H -0.192 -3.549 -0.195
H 1.813 -0.686 -0.535
H 1.461 0.655 -1.675
H 1.429 1.020 1.267
H -1.719 1.850 -0.787
H -1.712 2.153 0.984
H -1.074 -0.322 1.162

16
transition state, 148 kJ/mol above the reactant
O -0.059 2.497 0.895
C 0.342 2.660 -0.287
O 0.857 1.738 -0.985
N -0.281 0.147 -0.918
C -1.064 0.200 0.242
C -0.234 -0.849 0.992
O -0.622 -2.197 0.695
C 0.168 -2.203 -0.509
C 0.668 -0.766 -0.264
H 0.211 3.642 -0.759
H -0.714 1.237 0.752
H -2.144 0.240 0.126
H 0.023 -0.696 2.035
H -0.429 -2.344 -1.410
H 0.961 -2.945 -0.448
H 1.717 -0.522 -0.357

16
product, -140 kJ/mol relative to the reactant
O -0.249 2.355 -1.638
C 1.068 2.479 -1.623
O 1.830 1.840 -0.942
N -0.775 0.365 0.222
C -1.509 -0.139 1.157
C -0.554 -1.207 1.618
O -0.739 -2.425 0.864
C 0.096 -1.932 -0.214
C 0.328 -0.597 0.503
H 1.394 3.252 -2.326
H -0.513 1.660 -0.984
H -2.532 0.133 1.390
H -0.311 -1.364 2.663
H -0.438 -1.870 -1.161
H 0.988 -2.547 -0.310
H 1.316 -0.163 0.578

Changing bonds at start, saddle and product (Å; atoms numbered as listed): O3–N4 1.43, 1.96, 3.21; C5–H11 1.09, 1.21, 2.97; O1–H11 2.40, 1.43, 0.99